Calculated barriers (gas phase, no zero-point energy; relative to separate molecules; closed-shell steps only)

From CC(=O)NCC=C=O
1. C=CC(=O)OC(C)=N; activation energy 136 ± 2 kJ/mol  ([3,3] sigmatropic shift)
2. CC1=NCCC(=O)O1; activation energy 238 ± 2 kJ/mol
3. C#CO.C=NC(C)=O; activation energy 268 ± 2 kJ/mol
4. C=C=O.C=NC(C)=O; activation energy 277 ± 2 kJ/mol  (loss of ketene)
5. CC(=O)N1CCC1=O; activation energy 281 ± 2 kJ/mol
6. C=C(O)NCC=C=O; activation energy 281 ± 2 kJ/mol  ([1,3] hydrogen shift)
7. CC1NC=CC(=O)O1; activation energy 284 ± 2 kJ/mol
8. C.O=C=CCN=C=O; activation energy 362 ± 2 kJ/mol  (loss of methane)


From B.CS(=O)CC=C=O
1. BO/C=C\CS(C)=O; activation energy 13 ± 2 kJ/mol  (addition)
2. BO[C]CCS(C)=O; activation energy 126 ± 3 kJ/mol  (addition)
3. C=S=O.[BH3-]/[O+]=C\C=C; activation energy 154 ± 2 kJ/mol
4. [BH3-]O[C]/C=C\[S+](C)O; activation energy 184 ± 2 kJ/mol  (addition)


From C[C@]12COC[C@H]1C2=O
1. C=C1COCC=C1O; activation energy 168 ± 2 kJ/mol
2. C=C(C)C=C=O.C=O; activation energy 229 ± 1 kJ/mol  (loss of formaldehyde)
3. CC1COC=CC1=O; activation energy 250 ± 9 kJ/mol


From C=CC=C.N#CCCC=C=O
1. C=C[C@H]1CC(=O)[C@@H]1CCC#N; activation energy 83 ± 3 kJ/mol  ([2+2] cycloaddition)
2. N#CCCC1CC=CCC1=O; activation energy 131 ± 3 kJ/mol  ([4+2] cycloaddition)
3. C=CCCOC#CCCC#N; activation energy 208 ± 3 kJ/mol  (addition)


From C#CC(N)F.CCOC(=S)Br
1. CCOC(Br)SC=C=C(N)F; activation energy 152 ± 3 kJ/mol  (addition)
2. CCOC(S)(Br)C=C=C(N)F; activation energy 152 ± 3 kJ/mol  (addition)


From NCCC(=C=O)c1ccncc1
1. C=C(C=O)c1ccncc1.C=N; activation energy 258 ± 4 kJ/mol
2. NC/C=C(/C=O)c1ccncc1; activation energy 285 ± 4 kJ/mol  ([1,3] hydrogen shift)
3. O=C=C1CCNC12C=CN=CC2; activation energy 293 ± 4 kJ/mol